Easiest reactions found, calculated (electronic energies, gas phase; reactants and products apart; closed-shell steps only; from a machine-learned potential, ±0.6 kcal/mol)

CO[Si](N)(F)C(C)C

| product | reaction energy (kcal/mol) | barrier (kcal/mol) | kind |
|---|---|---|---|
| C=O.CC(C)[SiH](N)F | 53.9 | 73.7 | loss of formaldehyde |
| CCC.CO[Si](=N)F | 56.1 | 78.8 |  |
| CO[Si](=N)C(C)C.F | 87.9 | 83.4 | loss of hydrogen fluoride |
| CCC.N[Si]1(F)CO1 | 45.1 | 95.4 |  |

CC(/C=C(/N)O)CF

| product | reaction energy (kcal/mol) | barrier (kcal/mol) | kind |
|---|---|---|---|
| CC(C=C=O)CF.N | 16.7 | 40.9 | loss of ammonia |
| CC(CF)CC(N)=O | -22.1 | 48.6 | [1,3] hydrogen shift |
| CC(C=C=N)CF.O | 25.7 | 62.1 | loss of water |
| C/C=C/C(N)=O.CF | 3.1 | 62.3 | loss of fluoromethane |
| CC(CF)CC(=N)O | -10.2 | 62.8 | [1,3] hydrogen shift |
| C.NC(=O)/C=C/CF | -0.6 | 62.8 | loss of methane |
| C=C(C)/C=C(/N)O.F | 11.2 | 66.4 | loss of hydrogen fluoride |

CC(N)OC(C)(C)S

| product | reaction energy (kcal/mol) | barrier (kcal/mol) | kind |
|---|---|---|---|
| CC(C)=S.CC(N)O | 13.4 | 40.3 |  |
| CC(C)(O)S.CC=N | 14.6 | 47.2 |  |
| C=C(C)S.CC(N)O | 17.8 | 69.8 |  |
| C[C-](C)[SH+]OC(C)N | 48.2 | 74.3 | [1,2] shift of a group |
| C=COC(C)(C)S.N | 20.6 | 79.7 | loss of ammonia |

BC(F)CC.Cl[C@@]12CS[C@@H]1C2

| product | reaction energy (kcal/mol) | barrier (kcal/mol) | kind |
|---|---|---|---|
| CC[C@@H](F)B[C@]1(Cl)CS[C@@H]1C | -41.1 | 25.4 |  |

CC#COCO.CN1[C@@H](N)[C@@H]1Cl

| product | reaction energy (kcal/mol) | barrier (kcal/mol) | kind |
|---|---|---|---|
| C/C(=[C-]\OCO)[NH2+][C@H]1[C@H](Cl)N1C | 17.4 | 37.4 | addition |

CC1(C)C=C(O)N1

| product | reaction energy (kcal/mol) | barrier (kcal/mol) | kind |
|---|---|---|---|
| CC(C)=CC(=N)O | -25.8 | 27.4 | ring opening |
| CC(C)(N)C=C=O | -14.4 | 51.3 |  |
| CC1(C)CC(=O)N1 | -31.8 | 55.4 | [1,3] hydrogen shift |
| CC1(C)CC(O)=N1 | -17.2 | 74.8 |  |